Calculated barriers (electronic energies, gas phase; relative to separate molecules; from a machine-learned potential)

**C/C(Br)=C\F.CC(C)=CC=O**
  CC1(C)C=CO[C@](C)(Br)[C@H]1F   Ea = 28.2 ± 0.8 kcal/mol  ([4+2] cycloaddition)
  CC1(C)C=CO[C@H](F)[C@@]1(C)Br   Ea = 33.0 ± 0.8 kcal/mol  ([4+2] cycloaddition)
  C=C(Br)[C@H](F)[C@@H](O)C=C(C)C   Ea = 33.6 ± 0.8 kcal/mol  (addition)
  C=C(C)[C@H](C=O)[C@](C)(Br)CF   Ea = 39.2 ± 0.8 kcal/mol  (addition)
  C/C(Br)=C\C(C=O)C(C)(C)F   Ea = 58.1 ± 2.1 kcal/mol

**O=C1SC2C=C12**
  O=C=C=CC=S   Ea = 8.5 ± 0.4 kcal/mol
  O=C1SC12C=C2   Ea = 15.3 ± 0.4 kcal/mol  ([1,3] shift of a group)

**CC1(C)OCOC1=S**
  C=O.CC1(C)SC1=O   Ea = 45.6 ± 0.6 kcal/mol  (loss of formaldehyde)
  CC(C)(C=S)OC=O   Ea = 72.9 ± 0.6 kcal/mol

**C[Si@]1(Cl)N=CN2C[C@]21S**
  C[Si]1(Cl)N=CNCC1=S   Ea = 33.9 ± 0.6 kcal/mol
  C[Si]1(Cl)NC=NCC1=S   Ea = 49.0 ± 0.7 kcal/mol